[1,4] shift of a group: 5 computed examples (gas phase, electronic energies; closed-shell steps only; machine-learned potential)

reaction energy, barrier in kcal/mol
CC(C)(C)[O+]1CC1CN>>CC(C)(C)OC1C[NH2+]C1  -20.9 ± 0.6  33.9 ± 0.6
C=C(C(CC)ON)N(C)C>>CCC([O-])C(CN)=[N+](C)C  -3.4 ± 0.7  61.9 ± 2.2
C=C([O-])C1CC1>>[CH2-]C1CCC1=O  33.4 ± 2.0  65.0 ± 0.6
CN(C)NC=N>>C[N-]N/C=[NH+]/C  23.1 ± 0.4  70.8 ± 2.0
C/[O+]=C(\C)CC(=O)O>>CO[C]CC(=[OH+])OC  64.2 ± 0.3  98.1 ± 0.3